Calculated barriers (gas phase, electronic energies)

C[N:1]1N[C:2]1(C)C=O → C/[N:1]=[NH+]/[C:2](C)=C/[O-] (ring opening): broken N1-C2; Ea = 33.5 ± 0.5 kcal/mol

C[N:1]1N[C:2]1(C)C=O → C/[N:1]=[NH+]\[C:2](C)=C\[O-] (ring opening): broken N1-C2; Ea = 47.0 ± 2.1 kcal/mol

C[C:3]1(C=[O:4])N[N:2]1[CH3:1] → C/[C:3](=C\[OH:4])N[N:2]=[CH2:1] (rearrangement): broken C1-H5, N2-C3; formed O4-H5; Ea = 70.0 ± 0.5 kcal/mol